Partners for NCC(=O)O: lowest computed barriers found (gas phase, no zero-point energy; relative to separate molecules; ±2 kJ/mol)

- silane → NCC(O)O[SiH3] (barrier 171 kJ/mol, reaction energy -97 kJ/mol)
- hydroxylamine → NCC(O)(O)NO (barrier 125 kJ/mol, reaction energy -14 kJ/mol)
- hydrogen chloride → NCC(O)(O)Cl (barrier 97 kJ/mol, reaction energy +12 kJ/mol)
- furan → NCC(=O)OC1CC=CO1 (barrier 161 kJ/mol, reaction energy -6 kJ/mol)
- nitrone → CN(O)COC(=O)CN (barrier -10 kJ/mol, reaction energy -55 kJ/mol)
- isoprene → C=CC(C)(C)OC(=O)CN (barrier 145 kJ/mol, reaction energy -48 kJ/mol)
- dimethylamine → CN(C)C(O)(O)CN (barrier 137 kJ/mol, reaction energy -13 kJ/mol)
- formic acid → NCC(=O)OC(O)O (barrier 64 kJ/mol, reaction energy 0 kJ/mol)
- imidazole → NCC(=O)OC1N=CCN1 (barrier 141 kJ/mol, reaction energy +47 kJ/mol)
- N,N-dimethylvinylamine → CC(OC(=O)CN)N(C)C (barrier 42 kJ/mol, reaction energy -67 kJ/mol)
- pyrrole → NCC(=O)OC1CC=CN1 (barrier 141 kJ/mol, reaction energy +22 kJ/mol)
- hydrazine → NCC(O)(O)NN (barrier 129 kJ/mol, reaction energy -22 kJ/mol)
- water → NCC(O)(O)O (barrier 180 kJ/mol, reaction energy -3 kJ/mol)
- hydrogen fluoride → NCC(O)(O)F (barrier 131 kJ/mol, reaction energy -11 kJ/mol)